Computed reactant, transition state and product (gas phase, electronic energies; ±0.5 kcal/mol)

CC1CO/C1=C\Br → C=CC.O=C=CBr (retro-[2+2] cycloaddition)

Start (Å)
C 0.554 -1.277 0.840
C 0.320 -0.456 -0.410
C 1.282 0.719 -0.670
O 0.178 1.667 -0.570
C -0.705 0.648 -0.315
C -2.001 0.731 -0.049
Br -2.883 2.388 0.020
H -0.303 -1.916 1.048
H 0.705 -0.626 1.700
H 1.431 -1.913 0.727
H 0.178 -1.091 -1.283
H 1.744 0.767 -1.652
H 2.014 0.899 0.116
H -2.606 -0.137 0.141

Saddle point (Å), 56.2 kcal/mol above the start
C 0.742 -1.209 1.118
C 0.269 -0.595 -0.171
C 1.051 0.446 -0.777
O 0.086 1.688 0.589
C -0.572 0.742 -0.030
C -1.777 0.783 -0.670
Br -2.808 2.340 -0.573
H -0.073 -1.733 1.610
H 1.107 -0.428 1.782
H 1.548 -1.919 0.932
H -0.245 -1.247 -0.870
H 0.877 0.712 -1.810
H 1.910 0.871 -0.286
H -2.207 -0.049 -1.198

Product (Å), 11.1 kcal/mol from the start
C 0.867 -1.305 1.067
C 0.556 -1.189 -0.390
C 1.056 -0.256 -1.200
O -0.194 1.787 1.411
C -0.929 1.697 0.517
C -1.788 1.627 -0.476
Br -3.259 2.799 -0.459
H -0.042 -1.264 1.667
H 1.525 -0.501 1.392
H 1.351 -2.258 1.281
H -0.119 -1.933 -0.804
H 0.811 -0.231 -2.251
H 1.737 0.499 -0.829
H -1.666 0.931 -1.283

Bond lengths, start to saddle to product (Å; atoms in order): C2-C5 1.51, 1.59, 3.37; C3-O4 1.46, 2.08, 3.54